Calculated reaction path (electronic energies, gas phase; machine-learned potential, ±0.5 kcal/mol)

O=C1CONO1 → N=O.O=C1CO1

9
reactant, positions in Å
O -1.116 -1.874 0.345
C -0.548 -0.828 0.286
C 0.237 -0.211 -0.854
O 0.245 1.161 -0.514
N 0.443 1.087 0.902
O -0.529 0.073 1.305
H -0.269 -0.339 -1.803
H 1.246 -0.629 -0.881
H -0.022 1.937 1.220

9
transition state, 46 kcal/mol above the reactant
O -0.958 -1.983 0.069
C -0.731 -0.810 0.471
C 0.071 -0.494 -0.742
O 0.392 1.304 -0.487
N 0.793 1.415 0.671
O -0.974 -0.117 1.440
H -0.442 -0.395 -1.686
H 1.079 -0.880 -0.750
H 0.460 2.337 1.017

9
product, 25 kcal/mol relative to the reactant
O -0.882 -1.992 0.079
C -0.716 -0.737 0.466
C -0.042 -1.036 -0.773
O 0.598 2.199 -0.514
N 0.977 1.853 0.583
O -1.040 -0.028 1.361
H -0.503 -0.795 -1.718
H 1.010 -1.278 -0.773
H 0.287 2.190 1.295

Changing bonds at start, saddle and product (Å; atoms numbered as listed): C3-O4 1.41, 1.84, 3.31; N5-O6 1.46, 2.46, 2.87; O1-C3 2.46, 1.98, 1.53


CC[SiH2]O.[Cl-] → CC[SiH]([O-])Cl.[H][H]

13
reactant, positions in Å
Si -1.024 -0.334 0.530
Cl 0.757 -1.628 2.195
C 0.439 -0.341 -0.652
C 1.463 0.748 -0.327
H -0.935 0.577 1.677
H -1.670 -1.648 0.708
H 0.918 -1.317 -0.598
H 0.054 -0.201 -1.670
H 1.839 0.597 0.684
H 2.310 0.733 -1.016
H 1.012 1.742 -0.381
O -2.231 0.531 -0.327
H -2.588 0.033 -1.062

13
transition state, 30 kcal/mol above the reactant
Si -0.899 -0.061 0.639
Cl -0.272 -1.334 2.196
C 0.450 -0.095 -0.663
C 1.681 0.723 -0.266
H -0.696 1.255 1.312
H -1.657 -1.972 -0.644
H 0.705 -1.135 -0.853
H 0.010 0.284 -1.589
H 2.113 0.346 0.662
H 2.459 0.685 -1.033
H 1.426 1.771 -0.101
O -2.489 -0.047 0.309
H -2.490 -0.933 -0.206

13
product, 0 kcal/mol relative to the reactant
Si -0.810 0.193 0.743
Cl 0.053 -0.856 2.427
C 0.608 0.100 -0.498
C 1.920 0.730 -0.029
H -0.750 1.591 1.286
H -3.279 -2.385 -1.534
H 0.759 -0.951 -0.762
H 0.253 0.598 -1.405
H 2.320 0.190 0.829
H 2.684 0.736 -0.812
H 1.763 1.763 0.286
O -2.185 -0.348 0.294
H -2.994 -1.871 -1.062

Changing bonds at start, saddle and product (Å; atoms numbered as listed): Si1-H6 1.48, 2.42, 4.23; O12-H13 0.96, 1.03, 2.19; Si1-Cl2 2.76, 2.11, 2.16; H6-H13 2.61, 1.40, 0.75